Reactions found by calculation (gas phase, electronic energies; reactants and products apart; machine-learned potential)

CC(C)=[C:4]=C(C)[S:3][S:2]C=[CH2:1] → CC(=[S:3])[C:4](=C(C)C)[CH2:1]C=[S:2] ([3,3] sigmatropic shift): broken S2–S3; formed C1–C4; barrier 111 ± 3 kJ/mol   energy change -33 ± 3 kJ/mol

C=[CH:1][S:2]SC(C)=[C:3]=C(C)C → C=[CH:1][C:3](C(C)=S=[S:2])=C(C)C ([1,4] shift of a group): broken C1–S2; formed C1–C3; barrier 153 ± 3 kJ/mol   energy change -48 ± 3 kJ/mol

C=[CH:1][S:2][S:3]C(C)=[C:4]=C(C)C → C=[C:1]=[S:2].CC(=[S:3])[CH:4]=C(C)C (fragmentation): broken C1–H5, S2–S3; formed C4–H5; barrier 185 ± 3 kJ/mol   energy change +60 ± 3 kJ/mol

CN(CO)CC(C)([CH:1]=[S:2])[PH:3]F → CN(CO)C[C@]1(C)[C@@H:1]([SH:2])[P:3]1F (rearrangement): broken P3–H4; formed C1–P3, S2–H4; barrier 142 ± 3 kJ/mol   energy change -12 ± 3 kJ/mol

CC(C=S)(C[N:1](C)[CH2:2][OH:3])PF → CC(C=S)(C[NH:1]C)PF.[CH2:2]=[O:3] (loss of formaldehyde): broken N1–C2, O3–H4; formed N1–H4; barrier 177 ± 3 kJ/mol   energy change +86 ± 3 kJ/mol

CN(CC(C)(C=S)[PH:3]F)[CH2:1][OH:2] → CN1CC(C)(C=S)[P:3](F)[CH2:1]1.[OH2:2] (loss of water): broken C1–O2, P3–H4; formed C1–P3, O2–H4; barrier 202 ± 3 kJ/mol   energy change -36 ± 3 kJ/mol

CC(CN(CO)[CH3:1])(PF)[CH:2]=[S:3] → C[C@@]1(PF)CN(CO)[CH2:1][C@H:2]1[SH:3] (rearrangement): broken C1–H4; formed C1–C2, S3–H4; barrier 273 ± 3 kJ/mol   energy change -60 ± 3 kJ/mol

CCCC(=O)C1=C[O:1][O:2]1 → CCCC(=O)C(C=[O:1])=[O:2] (ring opening): broken O1–O2; barrier 53 ± 9 kJ/mol   energy change -321 ± 2 kJ/mol

CCCC(C1=C[O:2][O:3]1)=[O:1] → CCCC1=C(C=[O:2])[O:3][O:1]1 ([1,5] shift of a group): broken O2–O3; formed O1–O3; barrier 106 ± 9 kJ/mol   energy change 0 ± 2 kJ/mol

C1SC1C[SH:1].CO[C:2](CO)=[S:3] → CO[C@:2](CO)([S:1]C[C@H]1CS1)[SH:3] (addition): broken S1–H4; formed S1–C2, H4–S3; barrier 142 ± 3 kJ/mol   energy change -21 ± 3 kJ/mol

C1SC1C[SH:1].C[O:2][C:3](=S)CO → C[OH:2].OC[C:3](=S)[S:1]CC1CS1 (exchange): broken S1–H4, O2–C3; formed S1–C3, H4–O2; barrier 201 ± 3 kJ/mol   energy change +6 ± 3 kJ/mol

CO[C:3](CO)=[S:4].SC[CH:1]1C[S:2]1 → CO[C@:3]1(CO)[S:2]C[C@H:1](CS)[S:4]1 (two become one): broken C1–S2; formed C1–S4, S2–C3; barrier 212 ± 3 kJ/mol   energy change -88 ± 3 kJ/mol